Computed reactant, transition state and product (electronic energies, gas phase; ±0.6 kcal/mol)

N[C@@]12CC=C[C@@H]1N=NS2 → C1=Cc2nnsc2C1.N (loss of ammonia)

Start (Å)
N -1.845 0.406 0.703
C -0.609 -0.227 0.311
C -0.557 -0.498 -1.205
C 0.843 -0.113 -1.583
C 1.477 0.534 -0.605
C 0.619 0.661 0.622
N 1.351 0.179 1.807
N 1.070 -0.965 2.182
S -0.186 -1.748 1.245
H -1.894 0.496 1.712
H -2.639 -0.151 0.418
H -0.797 -1.530 -1.458
H -1.284 0.147 -1.704
H 1.263 -0.319 -2.556
H 2.478 0.934 -0.650
H 0.320 1.691 0.823

Saddle point (Å), 52.4 kcal/mol above the start
N -1.490 0.628 0.714
C -0.467 -0.455 0.376
C -0.444 -0.771 -1.127
C 0.704 0.060 -1.650
C 1.396 0.665 -0.670
C 0.793 0.426 0.642
N 1.503 0.003 1.742
N 1.097 -0.941 2.419
S -0.416 -1.723 1.593
H -2.015 0.386 1.549
H -2.116 0.881 -0.046
H -0.284 -1.837 -1.295
H -1.399 -0.519 -1.595
H 0.936 0.127 -2.701
H 2.270 1.280 -0.815
H -0.458 1.284 0.924

Product (Å), -3.2 kcal/mol from the start
N -2.610 1.008 0.385
C 0.330 -0.954 0.340
C -0.098 -0.759 -1.079
C 1.027 0.100 -1.614
C 1.946 0.369 -0.666
C 1.513 -0.285 0.565
N 1.994 -0.352 1.831
N 1.241 -1.041 2.615
S -0.133 -1.653 1.792
H -2.642 0.451 1.231
H -3.553 1.330 0.215
H -0.188 -1.700 -1.623
H -1.061 -0.247 -1.121
H 1.060 0.441 -2.637
H 2.842 0.958 -0.778
H -2.059 1.827 0.605

Bond lengths, start to saddle to product (Å; atoms in order): N1–C2 1.44, 1.53, 3.53; C6–H16 1.09, 1.54, 4.15; N1–H16 2.52, 1.24, 1.01


C=CCC#N.[Cl-] → C/C=C\C#N.[Cl-] (hydrogen shift, carried by another molecule)

Start (Å)
C -0.051 0.668 0.295
C 0.809 0.670 1.313
C -0.264 -0.470 -0.660
C 0.566 -1.639 -0.376
N 1.230 -2.556 -0.137
H -0.686 1.513 0.061
H 0.899 1.535 1.953
H 1.439 -0.185 1.530
H -1.319 -0.748 -0.658
H -0.093 -0.121 -1.679
Cl -2.375 1.599 -2.006

Saddle point (Å), 32.9 kcal/mol above the start
C 0.481 0.709 -0.100
C 0.546 0.553 1.257
C 0.455 -0.271 -1.122
C 0.609 -1.634 -0.843
N 0.741 -2.770 -0.585
H 0.405 1.733 -0.462
H 0.537 1.415 1.908
H 0.625 -0.429 1.707
H -1.670 0.378 0.023
H 0.385 0.026 -2.156
Cl -2.960 0.556 0.006

Product (Å), -2.3 kcal/mol from the start
C -0.234 0.338 -0.300
C -0.079 0.022 1.143
C 0.416 -0.271 -1.303
C 1.367 -1.319 -1.098
N 2.146 -2.169 -0.963
H -0.951 1.129 -0.513
H 0.250 0.919 1.670
H 0.616 -0.797 1.326
H -1.060 -0.212 1.556
H 0.243 0.013 -2.332
Cl -2.559 2.612 0.448

Changing bonds at start, saddle and product (Å; atoms numbered as listed): C3–H9 1.09, 2.50, 3.22; C2–H9 3.23, 2.54, 1.09


CC1=NC(N)=C(N)C1(C)C → CC1=C(N)C(N)=NC1(C)C ([1,5] shift of a group)

Start (Å)
C 1.821 -1.530 -1.126
C 1.119 -0.434 -0.407
N 1.720 0.629 0.003
C 0.729 1.460 0.588
N 1.153 2.652 1.175
C -0.496 0.908 0.543
N -1.699 1.347 1.136
C -0.363 -0.445 -0.103
C -1.206 -0.589 -1.371
C -0.700 -1.554 0.897
H 1.678 -2.484 -0.616
H 2.883 -1.312 -1.187
H 1.423 -1.644 -2.137
H 0.501 3.411 1.053
H 2.066 2.914 0.839
H -1.552 2.117 1.772
H -2.405 1.610 0.461
H -2.264 -0.491 -1.125
H -0.946 0.177 -2.102
H -1.062 -1.570 -1.826
H -0.571 -2.538 0.445
H -1.736 -1.449 1.218
H -0.062 -1.483 1.777

Saddle point (Å), 37.7 kcal/mol above the start
C 1.754 -1.663 -0.810
C 0.929 -0.478 -0.438
N 1.442 0.767 -0.558
C 0.622 1.560 0.166
N 0.879 2.909 0.269
C -0.436 0.872 0.769
N -1.523 1.375 1.537
C -0.265 -0.476 0.386
C -0.707 -0.599 -1.515
C -0.922 -1.647 1.033
H 1.167 -2.580 -0.832
H 2.556 -1.785 -0.082
H 2.210 -1.506 -1.785
H 0.086 3.491 0.472
H 1.475 3.266 -0.459
H -1.224 1.768 2.419
H -2.065 2.073 1.047
H -1.700 -0.958 -1.255
H -0.725 0.423 -1.871
H -0.252 -1.283 -2.227
H -0.843 -2.547 0.426
H -1.974 -1.431 1.214
H -0.455 -1.845 1.998

Product (Å), -8.8 kcal/mol from the start
C 1.547 -1.602 -0.213
C 0.544 -0.540 -0.660
N 1.238 0.752 -0.744
C 0.665 1.531 0.097
N 1.086 2.825 0.355
C -0.447 0.908 0.832
N -1.168 1.536 1.849
C -0.542 -0.351 0.374
C -0.023 -0.881 -2.034
C -1.500 -1.409 0.798
H 1.067 -2.578 -0.131
H 1.966 -1.335 0.756
H 2.356 -1.672 -0.937
H 0.343 3.496 0.465
H 1.770 3.136 -0.317
H -0.982 2.518 1.959
H -2.156 1.348 1.848
H -0.549 -1.836 -2.002
H -0.716 -0.108 -2.360
H 0.785 -0.953 -2.760
H -2.273 -1.577 0.044
H -1.992 -1.143 1.734
H -0.990 -2.361 0.951

Changing bonds at start, saddle and product (Å; atoms numbered as listed): C8–C9 1.53, 1.96, 2.52; C2–C9 2.52, 1.96, 1.52